Calculated reaction path (gas phase, electronic energies; ±0.06 eV)

CCC(C)N1O/C1=C/N → CCC(C)/N=C(\[O-])C=[NH2+] (ring opening)

Reactant (Å):
C -2.26 -1.70 0.58
C -1.93 -0.22 0.68
C -0.67 0.18 -0.08
C -0.37 1.66 0.06
N 0.49 -0.53 0.50
O 0.75 -1.83 -0.35
C 1.52 -0.73 -0.41
C 2.59 -0.23 -1.00
N 3.04 1.10 -0.83
H -1.45 -2.31 0.99
H -3.17 -1.93 1.12
H -2.40 -2.00 -0.46
H -2.76 0.37 0.29
H -1.80 0.07 1.73
H -0.76 -0.10 -1.13
H -1.25 2.24 -0.23
H -0.13 1.91 1.09
H 0.46 1.96 -0.59
H 3.12 -0.84 -1.71
H 4.04 1.12 -0.71
H 2.62 1.53 -0.02

Transition state (Å), 0.48 eV above it:
C -2.17 -1.67 0.64
C -1.87 -0.18 0.72
C -0.67 0.24 -0.11
C -0.45 1.76 -0.05
N 0.56 -0.31 0.43
O 0.72 -1.92 -0.62
C 1.43 -0.83 -0.52
C 2.57 -0.34 -1.02
N 3.06 0.92 -0.63
H -1.34 -2.25 1.03
H -3.06 -1.91 1.22
H -2.34 -1.98 -0.39
H -2.74 0.40 0.37
H -1.69 0.12 1.75
H -0.80 -0.06 -1.16
H -1.36 2.26 -0.41
H -0.27 2.08 0.97
H 0.38 2.06 -0.68
H 3.13 -0.90 -1.76
H 4.05 0.90 -0.40
H 2.54 1.31 0.14

Product (Å), at -2.05 eV:
C -1.64 -1.47 0.78
C -1.65 0.05 0.69
C -0.77 0.60 -0.43
C -0.89 2.12 -0.51
N 0.62 0.25 -0.20
O 0.66 -1.52 -1.78
C 1.10 -0.74 -0.91
C 2.54 -0.94 -0.53
N 3.03 -0.19 0.38
H -0.63 -1.83 0.99
H -2.30 -1.82 1.57
H -1.96 -1.91 -0.16
H -2.67 0.41 0.53
H -1.31 0.49 1.64
H -1.11 0.16 -1.37
H -1.92 2.42 -0.67
H -0.54 2.57 0.42
H -0.28 2.51 -1.32
H 3.15 -1.71 -1.00
H 3.97 -0.23 0.72
H 2.29 0.48 0.71

Bond lengths, start to saddle to product (Å; atoms in order): N5-O6 1.57, 1.92, 2.37